Loss of hydrogen bromide, calculated (gas phase, electronic energies; products apart; machine-learned potential, ±0.6 kcal/mol)

(reaction energy; kcal/mol)
CCC(Br)(C=O)CC → Br.C/C=C(/C=O)CC: 15.4
CC/C(SN(N)Br)=C(/C)N → Br.CC/C(SN=N)=C(/C)N: -4.7
NCC1=C(CBr)OC1 → Br.C=C1OC/C1=C\N: 9.5
COCCC(C)(P)Br → Br.C=C(P)CCOC: 22.0
CC1(C)CCC1(C)Br → Br.CC1=CCC1(C)C: 24.7
F[C@H]1CN=C[C@H]1Br → Br.FC1C=CN=C1: 22.3